Computed reactions and their energies (gas phase, electronic energies; products apart; closed-shell steps only; from a machine-learned potential, ±0.6 kcal/mol)

# C=CCSC#N
1. C=CCN=C=S; ΔE = -3 kcal/mol  ([3,3] sigmatropic shift)
2. C=CCC1=NS1; ΔE = +32 kcal/mol
3. C=C=C.N=C=S; ΔE = +28 kcal/mol

# C=CC(SC#N)C(=O)OC
1. COC(=O)/C=C/CN=C=S; ΔE = -8 kcal/mol  ([3,3] sigmatropic shift)
2. COC(=O)/C=C\CN=C=S; ΔE = -7 kcal/mol  ([3,3] sigmatropic shift)
3. C=C=CC(=O)OC.N=C=S; ΔE = +24 kcal/mol
4. COC(=O)[C@@H]1C[C@@H]1N=C=S; ΔE = -1 kcal/mol
5. COC(=O)C1(SC#N)CC1; ΔE = +2 kcal/mol

# C=C1NC(C(=S)C(=O)F)O1
1. O=C1CSC(C(=O)F)=CN1; ΔE = -63 kcal/mol  ([3,3] sigmatropic shift)
2. C=C1N[C@@H]2S[C@]2(C(=O)F)O1; ΔE = -22 kcal/mol
3. C=C=N.O=CC(=S)C(=O)F; ΔE = +13 kcal/mol  (retro-[2+2] cycloaddition)
4. C=C1N/C(=C(\S)C(=O)F)O1; ΔE = -11 kcal/mol  ([1,3] hydrogen shift)

# C=CC(O)CC
1. C/C=C/O.C=C; ΔE = +24 kcal/mol  (loss of ethylene)
2. C/C=C\O.C=C; ΔE = +24 kcal/mol  (loss of ethylene)
3. CC/C=C/CO; ΔE = +1 kcal/mol  ([1,3] shift of a group)
4. CC[C@@H]1O[C@H]1C; ΔE = +7 kcal/mol
5. C=C/C=C/C.O; ΔE = +8 kcal/mol  (loss of water)
6. C=C/C=C\C.O; ΔE = +10 kcal/mol  (loss of water)
7. C=C=CCC.O; ΔE = +24 kcal/mol  (loss of water)
8. C=C.CCC=O; ΔE = +15 kcal/mol  (loss of ethylene)
9. C=CC=O.CC; ΔE = +11 kcal/mol  (loss of ethane)

# ClC(Cl)(Cl)SC1CN1
1. [CH2-]/[NH+]=C/SC(Cl)(Cl)Cl; ΔE = +12 kcal/mol  (ring opening)
2. [CH2-]/[NH+]=C\SC(Cl)(Cl)Cl; ΔE = +13 kcal/mol  (ring opening)
3. C1=NC1.SC(Cl)(Cl)Cl; ΔE = +32 kcal/mol
4. C/N=C/SC(Cl)(Cl)Cl; ΔE = -12 kcal/mol
5. C=NCSC(Cl)(Cl)Cl; ΔE = -8 kcal/mol

# C=CC(O)NC(C)=O
1. C=CC(O)/N=C(\C)O; ΔE = +15 kcal/mol  ([1,3] hydrogen shift)
2. CC(=N)OC/C=C/O; ΔE = +19 kcal/mol  ([3,3] sigmatropic shift)
3. C=C/C=N/C(C)=O.O; ΔE = +19 kcal/mol  (loss of water)
4. C=CC(O)NC(=C)O; ΔE = +27 kcal/mol  ([1,3] hydrogen shift)
5. CC(=O)N[C@@H]1O[C@H]1C; ΔE = +12 kcal/mol
6. CC1=NC(O)CCO1; ΔE = +2 kcal/mol
7. C/C(O)=N/[C@@H]1O[C@@H]1C; ΔE = +19 kcal/mol
8. CC(=O)N1[C@H](C)[C@@H]1O; ΔE = +17 kcal/mol
9. C=C1NC(O)CCO1; ΔE = +17 kcal/mol
10. C.C=CC(O)N=C=O; ΔE = +19 kcal/mol  (loss of methane)

# O[C@@H]1CO[C@@H]2CCN[C@H]12
1. C1=C[C@H]2NCC[C@H]2O1.O; ΔE = +10 kcal/mol  (loss of water)
2. CO[C@@H]1CCN[C@@H]1C=O; ΔE = +14 kcal/mol
3. O=CCOC1CCNC1; ΔE = +16 kcal/mol
4. C=C(O)[C@H]1NCC[C@H]1O; ΔE = +6 kcal/mol
5. COC1CCN/C1=C\O; ΔE = +19 kcal/mol

# C=CC(CC(=O)O)SC#N
1. O=C(O)C/C=C\CN=C=S; ΔE = -2 kcal/mol  ([3,3] sigmatropic shift)
2. C=C=CCC(=O)O.N=C=S; ΔE = +28 kcal/mol
3. C[C@@H]1OC(=O)C[C@H]1SC#N; ΔE = -9 kcal/mol
4. O=C(O)C[C@@H]1C[C@@H]1N=C=S; ΔE = +2 kcal/mol
5. N#CSC1CCOC(=O)C1; ΔE = -4 kcal/mol
6. N#CSC1C=C(O)OCC1; ΔE = +10 kcal/mol
7. C[C@@H]1OC(O)=C[C@H]1SC#N; ΔE = +11 kcal/mol

# CNCC(OCO)=C(C)C
1. C=O.CNCC(O)=C(C)C; ΔE = +14 kcal/mol  (loss of formaldehyde)

# C=C(C)C(O)/C=C/CF
1. CC1(C)[C@H](/C=C/F)[C@@H]1O; ΔE = +6 kcal/mol
2. C=C=CC(O)C(=C)C.F; ΔE = +23 kcal/mol  (loss of hydrogen fluoride)

# C=CC(O)C=C
1. O[C@H]1[C@H]2CC[C@@H]12; ΔE = +11 kcal/mol
2. C=CC1(O)CC1; ΔE = +3 kcal/mol
3. C=C[C@@H]1O[C@@H]1C; ΔE = +7 kcal/mol
4. C#C.C/C=C/O; ΔE = +34 kcal/mol  (loss of acetylene)
5. C#C.C/C=C\O; ΔE = +34 kcal/mol  (loss of acetylene)
6. C=CC(=O)CC; ΔE = -19 kcal/mol
7. C=C/C(O)=C\C; ΔE = -9 kcal/mol  ([1,3] hydrogen shift)
8. C=C[C@@H]1C[C@@H]1O; ΔE = +6 kcal/mol
9. C=C=CC=C.O; ΔE = +19 kcal/mol  (loss of water)
10. C=C1[C@@H](C)[C@@H]1O; ΔE = +17 kcal/mol
11. C=C.C=CC=O; ΔE = +12 kcal/mol  (loss of ethylene)
12. C[C@@H]1C=C[C@@H]1O; ΔE = +4 kcal/mol
13. OC1C=CCC1; ΔE = -19 kcal/mol

# C/C(N)=C\O
1. CC(=N)CO; ΔE = -7 kcal/mol  ([1,3] hydrogen shift)
2. CC(N)C=O; ΔE = -8 kcal/mol  ([1,3] hydrogen shift)